Calculated reaction path (electronic energies, gas phase; machine-learned potential, ±3 kJ/mol)

C1OC[C@@H]2CC[C@@H]2O1 → C1=C\OCOCCC/1

18
reactant, positions in Å
C -0.2 1.7 -1.0
O 1.1 1.5 -0.7
C 1.2 0.9 0.7
C 0.3 -0.3 0.8
C 0.6 -1.6 -0.0
C -1.0 -1.7 -0.2
C -1.1 -0.2 0.1
O -0.9 0.5 -1.2
H -0.7 2.4 -0.2
H -0.2 2.2 -2.0
H 0.9 1.7 1.4
H 2.3 0.7 0.8
H 0.1 -0.5 1.9
H 1.1 -1.3 -0.9
H 1.1 -2.4 0.5
H -1.4 -2.2 0.6
H -1.3 -2.0 -1.2
H -1.9 0.2 0.6

18
transition state, 281 kJ/mol above the reactant
C -0.2 1.7 -1.0
O 1.1 1.3 -0.6
C 1.3 0.9 0.7
C 0.8 -0.5 1.1
C 0.5 -1.5 0.0
C -1.0 -1.5 -0.2
C -1.6 -0.1 -0.4
O -1.0 0.6 -1.4
H -0.7 2.2 -0.2
H -0.1 2.3 -1.9
H 0.8 1.6 1.4
H 2.3 1.0 0.9
H 0.7 -0.7 2.1
H 1.0 -1.2 -0.9
H 0.8 -2.5 0.3
H -1.6 -2.0 0.6
H -1.3 -2.1 -1.1
H -1.9 0.4 0.4

18
product, -4 kJ/mol relative to the reactant
C 0.2 1.7 -1.0
O 1.4 1.1 -0.7
C 1.6 0.7 0.6
C 1.2 -0.6 1.0
C 0.5 -1.5 0.0
C -1.0 -1.3 0.1
C -1.5 0.2 -0.1
O -0.8 0.8 -1.2
H -0.1 2.3 -0.1
H 0.3 2.3 -1.9
H -1.2 0.7 0.8
H 2.1 1.3 1.3
H 1.4 -0.9 2.0
H 0.8 -1.3 -1.0
H 0.7 -2.5 0.3
H -1.5 -1.6 1.0
H -1.5 -1.9 -0.7
H -2.5 0.2 -0.3

Changing bonds at start, saddle and product (Å; atoms numbered as listed): C3–H11 1.10, 1.10, 2.84; C4–C7 1.55, 2.81, 2.96; C7–H11 3.02, 3.43, 1.09


N[C@H](S)O[C@H]1C[C@@]1(N)F → N[C@@]1(F)C[C@@H]1O[C@H]([NH3+])[S-] ([1,3] hydrogen shift)

18
reactant, positions in Å
N 1.3 2.6 -0.4
C 0.6 1.6 0.4
S 1.2 1.7 2.1
O 0.7 0.4 -0.2
C -0.1 -0.6 0.3
C -1.6 -0.6 -0.1
C -0.6 -1.6 -0.7
N -0.7 -2.9 -0.2
F -0.3 -1.4 -2.0
H 1.2 3.5 0.0
H 0.9 2.6 -1.3
H -0.5 1.9 0.5
H 2.5 1.6 1.8
H 0.2 -0.9 1.3
H -1.9 0.2 -0.8
H -2.3 -0.9 0.6
H 0.2 -3.4 -0.4
H -1.4 -3.4 -0.7

18
transition state, 127 kJ/mol above the reactant
N 1.6 2.4 -0.1
C 0.6 1.6 0.5
S 1.3 1.5 2.2
O 0.6 0.4 -0.2
C -0.2 -0.6 0.3
C -1.7 -0.6 0.0
C -0.8 -1.6 -0.7
N -0.8 -2.9 -0.3
F -0.5 -1.3 -2.0
H 1.3 3.4 -0.2
H 1.9 2.1 -1.0
H -0.4 2.0 0.5
H 2.2 2.2 1.0
H 0.2 -1.0 1.3
H -2.0 0.2 -0.6
H -2.3 -0.9 0.8
H 0.0 -3.4 -0.5
H -1.6 -3.4 -0.8

18
product, 78 kJ/mol relative to the reactant
N 1.5 2.5 -0.1
C 0.5 1.6 0.6
S 0.9 1.6 2.3
O 0.6 0.4 -0.1
C -0.2 -0.6 0.4
C -1.6 -0.6 0.0
C -0.7 -1.6 -0.6
N -0.7 -3.0 -0.3
F -0.4 -1.3 -1.9
H 1.5 3.4 0.2
H 1.4 2.4 -1.1
H -0.5 2.1 0.4
H 2.4 2.1 0.2
H 0.2 -1.0 1.3
H -2.0 0.2 -0.6
H -2.3 -1.0 0.8
H 0.2 -3.4 -0.5
H -1.5 -3.4 -0.8

Bond lengths, start to saddle to product (Å; atoms in order): S3–H13 1.34, 1.69, 2.64; N1–H13 2.65, 1.28, 1.02